Computed activation energies (electronic energies, gas phase; relative to separate molecules; closed-shell steps only; from a machine-learned potential)

{
  "reactant": "C=CC(=C)C([SiH3])CO",
  "reactions_kcal_mol": [
    {
      "product": "C=C/C(C)=C/[SiH3].C=O",
      "barrier": 42.5,
      "error": 0.6,
      "type": "loss of formaldehyde"
    },
    {
      "product": "C=C/C(C)=C\\[SiH3].C=O",
      "barrier": 44.1,
      "error": 0.6,
      "type": "loss of formaldehyde"
    },
    {
      "product": "OCC([SiH3])C1=CCC1",
      "barrier": 44.9,
      "error": 0.6,
      "type": "ring closure (ring of 4)"
    },
    {
      "product": "C=C[C@@]1(C)[SiH2][C@@H]1CO",
      "barrier": 52.4,
      "error": 0.6
    },
    {
      "product": "C=C1[C@H](C)OC[C@@H]1[SiH3]",
      "barrier": 59.3,
      "error": 0.6
    },
    {
      "product": "C=C[C@]1(C)[C@H](O)[C@@H]1[SiH3]",
      "barrier": 72.5,
      "error": 2.1
    }
  ]
}

{
  "reactant": "CC1(C)CN[C@@H](F)[C@H]1Cl",
  "reactions_kcal_mol": [
    {
      "product": "CC1(C)CN=CC1Cl.F",
      "barrier": 41.1,
      "error": 0.6,
      "type": "loss of hydrogen fluoride"
    },
    {
      "product": "CC1(C)CN2[C@H]1[C@@H]2F.Cl",
      "barrier": 71.5,
      "error": 0.6,
      "type": "loss of hydrogen chloride"
    },
    {
      "product": "C=N[C@@H](F)[C@@H](Cl)C(C)C",
      "barrier": 109.4,
      "error": 0.6
    },
    {
      "product": "CC(C)(CCl)C/N=C/F",
      "barrier": 112.7,
      "error": 0.6
    }
  ]
}

{
  "reactant": "C/N=C(/CCC#N)c1cccs1",
  "reactions_kcal_mol": [
    {
      "product": "[CH2-]/[NH+]=C(/CCC#N)c1cccs1",
      "barrier": 70.2,
      "error": 0.9,
      "type": "[1,2] hydrogen shift"
    },
    {
      "product": "C=N/C(CCC#N)=C1\\CC=CS1",
      "barrier": 79.3,
      "error": 0.9,
      "type": "[1,5] hydrogen shift"
    },
    {
      "product": "CN1C2=NC3C=CSC3=C1CC2",
      "barrier": 82.4,
      "error": 0.8
    }
  ]
}

{
  "reactant": "COC(C)(CCl)NO",
  "reactions_kcal_mol": [
    {
      "product": "C/C(CCl)=N\\O.CO",
      "barrier": 52.9,
      "error": 0.6,
      "type": "loss of methanol"
    },
    {
      "product": "CO/C(C)=C\\Cl.NO",
      "barrier": 69.8,
      "error": 0.6
    },
    {
      "product": "COC(C)(CCl)[NH2+][O-]",
      "barrier": 73.5,
      "error": 0.6
    },
    {
      "product": "CNC(O)(CCl)OC",
      "barrier": 75.0,
      "error": 0.6
    }
  ]
}

{
  "reactant": "C=C1CSSC1.C=c1onc/c1=C\\C",
  "reactions_kcal_mol": [
    {
      "product": "CC1c2cnoc2CCC12CSSC2",
      "barrier": 15.1,
      "error": 1.0,
      "type": "[4+2] cycloaddition"
    }
  ]
}

{
  "reactant": "CC(=O)C1=NOCC1C",
  "reactions_kcal_mol": [
    {
      "product": "C=C([O-])C1=[NH+]OCC1C",
      "barrier": 60.8,
      "error": 0.6,
      "type": "[1,4] hydrogen shift"
    },
    {
      "product": "C=C(O)C1=NOCC1C",
      "barrier": 70.4,
      "error": 0.6,
      "type": "[1,3] hydrogen shift"
    },
    {
      "product": "CC(=O)C(N=O)=C(C)C",
      "barrier": 71.9,
      "error": 0.6
    },
    {
      "product": "CC(=O)C1=C(C)C[OH+][N-]1",
      "barrier": 75.9,
      "error": 0.7,
      "type": "hydrogen shift"
    },
    {
      "product": "C=C(C)C(N=O)C(C)=O",
      "barrier": 79.7,
      "error": 0.6
    }
  ]
}

{
  "reactant": "CC(F)=S.CO/C(F)=C\\O",
  "reactions_kcal_mol": [
    {
      "product": "C/[O+]=C(\\F)[C@@H](O)[C@](C)(F)[S-]",
      "barrier": 15.1,
      "error": 0.7,
      "type": "addition"
    },
    {
      "product": "CO/C(F)=C\\OC(C)(F)S",
      "barrier": 29.1,
      "error": 0.7,
      "type": "addition"
    },
    {
      "product": "CO[C@@](F)(C=O)S[C@@H](C)F",
      "barrier": 29.6,
      "error": 0.7,
      "type": "addition"
    },
    {
      "product": "C=C(F)SC(F)(CO)OC",
      "barrier": 33.9,
      "error": 0.7,
      "type": "addition"
    },
    {
      "product": "C=C(F)S[C@@H](O)[C@@H](F)OC",
      "barrier": 36.5,
      "error": 0.7,
      "type": "addition"
    },
    {
      "product": "CO/C(F)=C\\OC(C)=S.F",
      "barrier": 39.8,
      "error": 0.7
    }
  ]
}

{
  "reactant": "BC1=CCCC1.NC1CN=CN1",
  "reactions_kcal_mol": [
    {
      "product": "B[C@@H]1CCC[C@H]1N1C=N[C@@H](N)C1",
      "barrier": 40.0,
      "error": 0.9,
      "type": "addition"
    }
  ]
}

{
  "reactant": "C=CC(O)C(=O)C(=C)C",
  "reactions_kcal_mol": [
    {
      "product": "CC(=C=O)CC/C=C/O",
      "barrier": 39.4,
      "error": 0.4,
      "type": "[3,3] sigmatropic shift"
    },
    {
      "product": "C=CC(=O)C(O)C(=C)C",
      "barrier": 47.4,
      "error": 0.4
    },
    {
      "product": "C=C1CCCC(O)C1=O",
      "barrier": 56.4,
      "error": 0.4
    },
    {
      "product": "C=CC(=O)C(O)=C(C)C",
      "barrier": 58.5,
      "error": 0.4
    },
    {
      "product": "C=C(C)C=O.C=CC=O",
      "barrier": 99.0,
      "error": 0.4
    }
  ]
}

{
  "reactant": "COCC(=S)C(C)=S",
  "reactions_kcal_mol": [
    {
      "product": "C=C(S)C(C)=S.C=O",
      "barrier": 40.2,
      "error": 0.6,
      "type": "loss of formaldehyde"
    },
    {
      "product": "C/C(S)=C1\\COCS1",
      "barrier": 56.7,
      "error": 0.7
    },
    {
      "product": "C=C(S)C(=S)COC",
      "barrier": 59.6,
      "error": 0.6,
      "type": "[1,3] hydrogen shift"
    }
  ]
}

{
  "reactant": "C/N=C(/CN)CC(F)F",
  "reactions_kcal_mol": [
    {
      "product": "CNC1(CC(F)F)CN1",
      "barrier": 60.3,
      "error": 0.6
    },
    {
      "product": "CN/C(=C/N)CC(F)F",
      "barrier": 62.4,
      "error": 0.6,
      "type": "[1,3] hydrogen shift"
    },
    {
      "product": "C/N=C(\\C=C/F)CN.F",
      "barrier": 67.9,
      "error": 0.6,
      "type": "loss of hydrogen fluoride"
    },
    {
      "product": "C=NC(=C)CN.FCF",
      "barrier": 87.8,
      "error": 0.7
    }
  ]
}

{
  "reactant": "C/N=C(/COC(F)(F)F)C(=O)OC",
  "reactions_kcal_mol": [
    {
      "product": "C=N/C(COC(F)(F)F)=C(\\O)OC",
      "barrier": 47.8,
      "error": 0.9,
      "type": "[1,5] hydrogen shift"
    },
    {
      "product": "CN/C(=C/OC(F)(F)F)C(=O)OC",
      "barrier": 66.2,
      "error": 0.9,
      "type": "[1,3] hydrogen shift"
    },
    {
      "product": "COC(=O)C1(F)COC(F)(F)N1C",
      "barrier": 76.9,
      "error": 1.0
    },
    {
      "product": "C/N=C(\\[C]O)COC(F)(F)F.C=O",
      "barrier": 107.6,
      "error": 0.9,
      "type": "loss of formaldehyde"
    }
  ]
}